Computed reactions and their energies (gas phase, electronic energies; closed-shell steps only; ±3 kJ/mol)

C[C@H](N=[C:1]=C[NH2:2])[C@H](N)F → C[C@H](/N=[CH:1]\C=[NH:2])[C@H](N)F ([1,3] hydrogen shift): broken N2–H3; formed C1–H3; energy change -48 kJ/mol